Calculated relative energies of isomers, kcal/mol (gas phase, no zero-point energy; best shapes found; from a machine-learned potential, ±0.4 kcal/mol)

C=CC/C(C=C)=N/C  0.0
C=CC/C(=C/C)N=C  0.3
C=C[C@]1(N=C)C[C@@H]1C  8.5

CC/C(=N/N)C(C)S  0.0
C/C=C(\NN)C(C)S  11.2
C/C=C(\CC)N(N)S  23.6
CCC(CC)=[N+]([NH-])S  36.9
C/C=C(\CC)N([NH3+])[S-]  46.3

NN(C=O)CCl  0.0
N=NC(Cl)CO  21.1
NN1[C@@H](Cl)[C@H]1O  34.4
N/[N+](=C/O)[CH-]Cl  64.0

C=C(O)C1(C)CCC1=O  0.0
C=C(O)C(=C)CCC=O  3.0
C/C(O)=C(/C)CC=C=O  4.5
C[C@]12CC[C@@]1(O)CC2=O  7.2
C=C1O[C@]2(O)CC[C@]12C  15.6
CC1(CCC=O)CC1=O  17.4